[R]CC(=O)Cl ([1,3] hydrogen shift): computed barriers against R (gas phase, no zero-point energy; closed-shell steps only; lowest routes found; ±0.5 kcal/mol)

R = benzyl: O=C(Cl)CCc1ccccc1 → O/C(Cl)=C/Cc1ccccc1

barrier, kcal/mol
O=C(Cl)CC1CC1 → O/C(Cl)=C/C1CC1: 76
O=C(Cl)CCCl → O/C(Cl)=C/CCl: 75
COC(=O)CC(=O)Cl → COC(=O)/C=C(/O)Cl: 69
Nc1ccc(CC(=O)Cl)cc1 → Nc1ccc(/C=C(/O)Cl)cc1: 73
CC(C)CC(=O)Cl → CC(C)/C=C(/O)Cl: 77
O=C(Cl)CCCO → OCC/C=C(/O)Cl: 77
O=C(Cl)CO → O/C=C(/O)Cl: 78
COc1ccc(CC(=O)Cl)cc1 → COc1ccc(/C=C(/O)Cl)cc1: 73
O=C(Cl)CBr → O/C(Cl)=C/Br: 74
NCC(=O)Cl → N/C=C(/O)Cl: 77
CC(=O)OCC(=O)Cl → CC(=O)O/C=C(/O)Cl: 77
O=C(Cl)CCF → O/C(Cl)=C/CF: 75
COCC(=O)Cl → CO/C=C(/O)Cl: 77
CN(C)CC(=O)Cl → CN(C)/C=C(/O)Cl: 76
O=C(Cl)Cc1ccco1 → O/C(Cl)=C/c1ccco1: 72
Cc1ccc(CC(=O)Cl)cc1 → Cc1ccc(/C=C(/O)Cl)cc1: 73
CSCC(=O)Cl → CS/C=C(/O)Cl: 73
O=C(Cl)CCl → O/C(Cl)=C/Cl: 74
CCC(=O)Cl → C/C=C(/O)Cl: 77
C#CCC(=O)Cl → C#C/C=C(/O)Cl: 71
O=C(Cl)CCc1ccccc1 → O/C(Cl)=C/Cc1ccccc1: 77
O=C(Cl)Cc1ccccc1 → O/C(Cl)=C/c1ccccc1: 73
O=C(Cl)CF → O/C(Cl)=C/F: 77
O=C(Cl)CS → O/C(Cl)=C/S: 73
C=C(C)CC(=O)Cl → C=C(C)/C=C(/O)Cl: 74
N#CCCC(=O)Cl → N#CC/C=C(/O)Cl: 76
O=C(Cl)Cc1cccs1 → O/C(Cl)=C/c1cccs1: 72
O=C(Cl)COC(F)(F)F → O/C(Cl)=C/OC(F)(F)F: 74
C#CCCC(=O)Cl → C#CC/C=C(/O)Cl: 77
N#CCC(=O)Cl → N#C/C=C(/O)Cl: 69
NCCC(=O)Cl → NC/C=C(/O)Cl: 77